Computed reactions, easiest found (gas phase, electronic energies; products apart, ions in contact; closed-shell steps only)

product, reaction energy, barrier (eV)

C[C+](C)CCc1ccccc1
CC(C)C[CH+]c1ccccc1	-0.22 ± 0.02	0.47 ± 0.02  ([1,3] hydrogen shift)

C[C+](C)Cc1ccc(C(F)(F)F)cc1
CC[C+](C)c1ccc(C(F)(F)F)cc1	-0.28 ± 0.04	1.51 ± 0.04
C[C@H]1CC2=C[CH+]C(C(F)(F)F)=C[C@H]2C1	-0.04 ± 0.04	1.53 ± 0.04
CC1(C)CC2=C[CH+][C@]3(C(F)(F)F)[C@H]2[C@H]13	1.80 ± 0.04	3.44 ± 0.04

CC(=O)C[C+](C)C
C=C(C)CC(C)=[OH+]	-0.43 ± 0.01	0.10 ± 0.01  ([1,5] hydrogen shift)
CC1=[O+]C(C)(C)C1	-0.46 ± 0.01	0.15 ± 0.01  (ring closure (ring of 4))
CC1=[O+]CC(C)C1	-1.02 ± 0.01	0.77 ± 0.01
CC1=[O+]C1C(C)C	0.84 ± 0.01	1.08 ± 0.01
CC(C)CC1=[O+]C1	1.25 ± 0.01	2.07 ± 0.01

C[C+](C)CN(C)C
CC(C)C=[N+](C)C	-1.98 ± 0.02	0.16 ± 0.02  ([1,2] hydrogen shift)
C=CC.C=[N+](C)C	-0.73 ± 0.02	1.07 ± 0.02  (loss of propene)

C[C+](C)CF
CC(C)[CH+]F	0.37 ± 0.02	0.52 ± 0.02  ([1,2] hydrogen shift)
CC[CH+]CF	0.50 ± 0.02	1.34 ± 0.02
CC[C+](C)F	-0.32 ± 0.02	1.70 ± 0.02

C[C+](C)Cc1ccccc1
CC(C)[CH+]c1ccccc1	-0.09 ± 0.02	0.57 ± 0.02  ([1,2] hydrogen shift)
C=C(C)CC1=C[CH+]C=CC1	0.63 ± 0.02	1.35 ± 0.02  ([1,5] hydrogen shift)
CC[C+](C)c1ccccc1	-0.33 ± 0.02	1.53 ± 0.02
C[C@H]1CC2=C[CH+]C=C[C@H]2C1	-0.10 ± 0.02	1.59 ± 0.02
CC1(C)CC2=C[CH+][C@H]3[C@@H]2[C@H]31	1.80 ± 0.02	3.48 ± 0.02
C=C1CC=C[C@H]2C[C+](C)[C@@H]12	2.08 ± 0.02	4.11 ± 0.02

COCC[C+](C)C
C=C(C)CC[OH+]C	-0.20 ± 0.01	0.20 ± 0.01  ([1,5] hydrogen shift)
C/[O+]=C/CC(C)C	-0.58 ± 0.01	0.47 ± 0.01  ([1,3] hydrogen shift)
CC(C)C1C[O+]1C	0.25 ± 0.01	0.86 ± 0.01
CC1CC[O+](C)C1	-0.75 ± 0.01	0.93 ± 0.01
C[OH+]CC=C(C)C	-0.18 ± 0.01	0.93 ± 0.01  ([1,3] hydrogen shift)
C[O+]1CC(C)(C)C1	-0.06 ± 0.01	1.25 ± 0.01
C[CH+]CCCOC	0.73 ± 0.01	1.69 ± 0.01

C[C+](C)Cc1ccc(Cl)cc1
C=C(C)CC1=C[CH+]C(Cl)=CC1	0.79 ± 0.03	1.37 ± 0.03  ([1,5] hydrogen shift)
CC1(C)CC2=C[CH+][C@]3(Cl)[C@H]2[C@H]13	2.00 ± 0.03	3.52 ± 0.03

C[C+](C)CO
CC(C)C=[OH+]	-0.52 ± 0.01	0.15 ± 0.01  ([1,2] hydrogen shift)
C=C(C)C=[OH+].[H][H]	0.78 ± 0.01	2.59 ± 0.01  (loss of hydrogen)

NC(=O)C(F)Cl
N=C(O)C(F)Cl	0.53 ± 0.02	2.12 ± 0.02  ([1,3] hydrogen shift)
Cl.N=C1OC1F	2.32 ± 0.02	2.57 ± 0.02  (loss of hydrogen chloride)
N/C(O)=C(\F)Cl	1.14 ± 0.02	2.90 ± 0.02  ([1,3] hydrogen shift)
N[C@]1(F)O[C@@H]1Cl	1.30 ± 0.02	3.33 ± 0.02
FCCl.N=C=O	0.64 ± 0.02	3.84 ± 0.02  (loss of isocyanic acid)

Cc1ccc(C(F)Cl)cc1
C=C1C=CC(C(F)Cl)C=C1	1.20 ± 0.03	4.23 ± 0.03  ([1,5] hydrogen shift)

FC(Cl)C1CCC1
Cl.FC=C1CCC1	0.99 ± 0.02	2.64 ± 0.02  (loss of hydrogen chloride)
F[C@H]1CCC[C@@H]1Cl	-0.81 ± 0.02	2.83 ± 0.02
ClC=C1CCC1.F	0.67 ± 0.02	2.95 ± 0.02  (loss of hydrogen fluoride)
C=CCCC(F)Cl	-0.11 ± 0.02	3.37 ± 0.09
C=C(CC)C(F)Cl	-0.17 ± 0.02	3.48 ± 0.09
FCCC/C=C/Cl	-0.05 ± 0.02	3.87 ± 0.02